Loss of ketene: 7 computed examples (electronic energies, gas phase; products apart; closed-shell steps only)

reaction energy, barrier in kJ/mol
C=C(O)OC(=C)C#CC | C=C=O.CC#CC(C)=O | -10 ± 2 | 126 ± 2
CC(=O)OC1=NNCC1 | C=C=O.O=C1CCNN1 | 101 ± 3 | 180 ± 3
C#COC(=C)C | C#CC.C=C=O | -10 ± 1 | 182 ± 1
C=C(O)OC(=C)C#CC | C=C(O)C#CC.C=C=O | 33 ± 2 | 192 ± 2
C#COC(=C)C | C=C=C.C=C=O | -4 ± 1 | 196 ± 1
C=C(O)CCOCCl | C=C=O.CCOCCl | 66 ± 2 | 383 ± 2
CC(=O)C(C)(C)CC=N | C=C=O.CC(C)CC=N | 120 ± 3 | 383 ± 3